Calculated reactions (gas phase, electronic energies; relative to separate molecules; from a machine-learned potential)

{"reactant": "C=C1CC(N)O1.Fc1ncoc1Cl", "reactions_kj_mol": [{"product": "N[C@@H]1C[C@]2(C[C@]3(Cl)O[C@H]2N=C3F)O1", "barrier": 95, "error": 4, "type": "[4+2] cycloaddition"}, {"product": "N[C@@H]1C[C@]2(C[C@H]3N=C(F)[C@]2(Cl)O3)O1", "barrier": 96, "error": 4, "type": "[4+2] cycloaddition"}, {"product": "C=C1C[C@@H](N[C@H]2N=C(F)[C@H](Cl)O2)O1", "barrier": 179, "error": 4, "type": "addition"}]}

---

{"reactant": "C#C[C@@H]1CNC2=N[C@H]2[C@@H]1N", "reactions_kj_mol": [{"product": "C=C=CCNC1=NC1C=N", "barrier": 159, "error": 3}, {"product": "C#C[C-]1CNC2=N[C@H]2[C@@H]1[NH3+]", "barrier": 289, "error": 3, "type": "[1,3] hydrogen shift"}, {"product": "C#CC(C=[NH2+])CNC1=C[N-]1", "barrier": 293, "error": 9, "type": "ring opening"}, {"product": "C#C[C@@H]1CN=C2N[C@H]2[C@@H]1N", "barrier": 316, "error": 3, "type": "[1,3] hydrogen shift"}]}

---

{"reactant": "CN1N[C@@H]2[C@H]1N2N", "reactions_kj_mol": [{"product": "CN1[CH-][N+](N)=CN1", "barrier": 140, "error": 9, "type": "ring opening"}, {"product": "CN1NCC1N=N", "barrier": 202, "error": 3}, {"product": "CN1CC(N=N)N1", "barrier": 215, "error": 3}]}

---

{"reactant": "CC(=O)C(=C=O)N=C=N", "reactions_kj_mol": [{"product": "CC1=C2C(=O)N2C(=N)O1", "barrier": 175, "error": 3}, {"product": "CC(=O)c1[n+]#c[nH]c1[O-]", "barrier": 181, "error": 3, "type": "ring closure (ring of 5)"}, {"product": "CC(=O)C1=NC(=N)C1=O", "barrier": 199, "error": 3, "type": "ring closure (ring of 4)"}, {"product": "CC(=O)/C(C=O)=N/C#N", "barrier": 252, "error": 3, "type": "[1,5] hydrogen shift"}, {"product": "C=C1OC(=N)N=C1C=O", "barrier": 270, "error": 9}, {"product": "C=C(O)C(=C=O)N=C=N", "barrier": 284, "error": 3, "type": "[1,3] hydrogen shift"}, {"product": "C=c1oc(N)nc1=C=O", "barrier": 304, "error": 3}]}